Calculated reactions (electronic energies, gas phase; from a machine-learned potential, ±0.6 kcal/mol)

{
 "reactant": "C=C(C=O)C(=S)CCC",
 "reactions_kcal_mol": [
  {
   "product": "C=C=C(S)CCC.[C-]#[O+]",
   "barrier": 46,
   "type": "loss of carbon monoxide"
  },
  {
   "product": "C=C.C=C(S)C(=C)C=O",
   "barrier": 52,
   "type": "loss of ethylene"
  },
  {
   "product": "C[C@H]1CC(=S)[C@H](C=O)C1",
   "barrier": 77
  },
  {
   "product": "CC1CC(=S)/C(=C/O)C1",
   "barrier": 81
  }
 ]
}